Calculated reaction energies (electronic energies, gas phase; products apart; closed-shell steps only; machine-learned potential)

product, reaction energy (kJ/mol)

From C#CC1=CSCOP1N
C=C=C=CSCOP=N	123 ± 3
C#C/C(=C/SCO)P=N	170 ± 3
C#C/C=C/SCOP=N	81 ± 3
C#CC1=P(=N)OCSC1	123 ± 3
C1=CNP2OCSCC=12	142 ± 9

---

From FC(F)C[SiH3]
C=CF.F[SiH3]	-38 ± 1
F.F/C=C/[SiH3]	83 ± 2
F.F/C=C\[SiH3]	86 ± 1
F.FC1C[SiH2]1	156 ± 2
FC(F)C=[SiH2].[H][H]	233 ± 1
FCC(F)[SiH3]	64 ± 1

---

From NC(=O)C[SiH2]CO
NC1(O)C[SiH2]CO1	50 ± 2
N=C(O)C[SiH2]CO	58 ± 2
N.O=C1C[SiH2]CO1	57 ± 2
C[SiH](O)CC(N)=O	-217 ± 2
NC(=O)C[SiH]1CO1.[H][H]	100 ± 2
N.O=C=C[SiH2]CO	138 ± 2
C[SiH2]CO.N=C=O	82 ± 2
C[SiH2]COC(N)=O	-24 ± 2

---

From C=CC[SiH2]C
C[C@@H]1C[Si@@H]1C	41 ± 1
C=CC.C=[SiH2]	219 ± 1
C[SiH]1CCC1	-21 ± 1
C[SiH2]C1CC1	26 ± 2
C=C/C=[SiH]/C.[H][H]	214 ± 1
C=CC[SiH]=C.[H][H]	241 ± 2
C1CC[SiH2]C1	-48 ± 1